Loss of hydrogen sulfide, calculated barrier and reaction energy (gas phase, no zero-point energy; products apart; closed-shell steps only; machine-learned potential)

barrier, reaction energy in eV
CCC(S)(S)C#CO/C=N/C | CCC(=S)C#CO/C=N/C.S | 1.99 ± 0.03 | 0.49 ± 0.03
C=C(OC)[C@](N)(Cl)[C@@H](O)S | C=C(OC)C(N)(Cl)C=O.S | 2.14 ± 0.03 | 0.60 ± 0.03
CN(S)C(N)F | C/N=C(/N)F.S | 2.87 ± 0.09 | -0.04 ± 0.02
OC#CC(S)CO | O=C=C=CCO.S | 2.19 ± 0.02 | 0.14 ± 0.02
C[C@H]1OCC[C@@](C)(S)O1 | C=C1CCOC(C)O1.S | 2.36 ± 0.03 | 0.84 ± 0.03
CN/C=C(\F)C(N)(O)S | CN/C=C(\F)C(N)=O.S | 1.13 ± 0.03 | -0.44 ± 0.03
CCCC(S)/C=C\N | CCC/C=C/C=N.S | 1.37 ± 0.02 | 0.76 ± 0.02
CCN1OCC1(O)S | CCN1OCC1=O.S | 1.37 ± 0.02 | -0.02 ± 0.02
C[C@H](Cl)[C@](C)(CS)SS | CC(CC(C)Cl)=S=S.S | 3.58 ± 0.03 | 0.79 ± 0.03
CC(CC#N)C(S)=C=NCN | CC(C#C/N=C/N)CC#N.S | 2.82 ± 0.03 | 0.74 ± 0.03